Isomers by computed energy, kcal/mol (gas phase, no zero-point energy; best shapes found; from a machine-learned potential)

C=CC(=C)C=C < C=CC1=CCC1 < C/C=C1\C=CC1 < C=C=C=CCC < CC=C1[C@H]2C[C@H]12 < C1=C2CCC2C1
0.0, 6.0 ± 0.2, 8.4 ± 0.2, 20.5 ± 0.3, 32.2 ± 0.2, 38.8 ± 0.2

C=C1[SiH2]/C1=C\OC < C=C1[SiH2]/C1=C/OC < C=C([SiH3])C#COC < CC([SiH3])=C=C1CO1
0.0, 1.5 ± 0.5, 3.1 ± 0.5, 7.9 ± 0.5

CO[C@@]12COC(=O)[C@@H](C1)C2 < C=C(/C=C/C(=O)OC)OC < COC(=O)C1C=C(OC)C1 < COC1=C[C@H]2[C@@H]1[C@]2(O)OC
0.0, 3.5 ± 0.4, 14.1 ± 0.4, 61.3 ± 0.4

CN[C@H]1C(C)=CC[C@H]1N < CN1[C@@H]2[C@H](N)CC[C@@]21C < C/C=C/CC(N)/C=N/C < C/C=C(/C)C(C=N)NC < C=C[C@@H](C)[C@@H](C=N)NC < CN[C@H]1[C@@]2(C)CC[C@@]12N < C[NH2+][C@H]1C(C)=C[CH-][C@H]1N < C[NH2+]/C=C(/C)[CH-]CC=N
0.0, 10.9 ± 0.6, 11.4 ± 0.6, 13.3 ± 0.6, 15.8 ± 0.6, 26.8 ± 0.6, 54.5 ± 0.6, 59.1 ± 0.6